Loss of ketene: 6 computed examples (gas phase, no zero-point energy; products apart; closed-shell steps only; ±0.6 kcal/mol)

reaction energy, barrier in kcal/mol
- C=C(O)C(C)C(=S)CC → C/C=C(/S)CC.C=C=O: 21, 39
- C=C(OC(C)=O)OC(O)Br → C=C=O.CC(=O)OC(O)Br: 5, 49
- O=CCOC(F)=S → C=C=O.O=C(F)S: 1, 59
- C=C(O)C(C)C(=S)CC → C=C=O.CCC(=S)CC: 18, 89
- C=C(O)CC(C)C#N → C=C=O.CC(C)C#N: 17, 93
- C=C(O)C(C)N → C=C=O.CCN: 21, 94